Partners for COCOC: lowest computed barriers found (electronic energies, gas phase; reactants and products apart; closed-shell steps only; from a machine-learned potential)

barrier and reaction energy in kJ/mol
hydrogen bromide → CO.COCBr   117 ± 2   1 ± 2
hydrogen cyanide → C=N.CO[C]OC   244 ± 2   159 ± 2
silane → COC.CO[SiH3]   264 ± 2   -120 ± 2
hydrogen sulfide → CO.COCS   220 ± 2   5 ± 2
dimethylborane → C[BH2-][O+](C)C(C)OC   292 ± 2   -18 ± 2
formic acid → COCOC(O)OC   263 ± 1   2 ± 1
hydrogen peroxide → COCO.COO   300 ± 1   -12 ± 1
hydrazoic acid → CN=[N+]=[N-].COCO   289 ± 2   -15 ± 2
formaldehyde oxide → C=O.COCOCO   97 ± 1   -405 ± 1
hydroxyborane → CO[BH2-][OH+]COC   167 ± 2   7 ± 2
vinyl alcohol → C=COCOC.CO   232 ± 2   9 ± 1
phosphine → CO.COCP   287 ± 2   2 ± 2
methyl azide → C/N=N/N(C)OCOC   403 ± 3   82 ± 3
1,3-butadiene → C/C=C\CC(OC)OC   222 ± 9   -96 ± 2
performic acid → COCO.COOC=O   301 ± 2   -1 ± 2
hydrogen chloride → CO.COCCl   140 ± 2   9 ± 2
trimethylamine → C.CN(C)C.COC=O   358 ± 3   -69 ± 3
dimethylamine → CN(C)C.COCO   283 ± 2   -27 ± 2
isoprene → COC(CC=C(C)C)OC   221 ± 9   -97 ± 2
methanethiol → CO.COCSC   239 ± 2   -8 ± 2
trimethylphosphine → C.COC(OC)P(C)C   452 ± 3   4 ± 3
diazomethane → N#N.[CH2-][O+](C)COC   128 ± 2   85 ± 2
hydrogen fluoride → CO.COCF   196 ± 2   15 ± 2
nitrone → COCOCCN(C)O   212 ± 3   -91 ± 3
ammonia → CN.COCO   317 ± 2   2 ± 2
N,N-dimethylvinylamine → COC(C[CH-][NH+](C)C)OC   336 ± 3   138 ± 3
cyclopentadiene → COC(OC)C1C=CCC1   235 ± 9   -93 ± 2
formonitrile oxide → COCOC/C=N\O   217 ± 2   -131 ± 2
phosphaethene → COCOCPC   188 ± 2   -111 ± 2
hydroxylamine → CO[C]OC.NO.[H][H]   324 ± 2   227 ± 2